Partners for C=C(C)CCl: lowest computed barriers found (gas phase, electronic energies; relative to separate molecules; from a machine-learned potential, ±0.6 kcal/mol)

| partner | products | barrier (kcal/mol) | reaction energy (kcal/mol) |
|---|---|---|---|
| nitrone | CN1CCC(C)(CCl)O1 | 12.3 | -35.1 |
| phosphaethene | C=C(CCl)CPC | 14.9 | -28.6 |
| methylenetrimethylphosphorane | C/C(=C/Cl)CP(C)(C)(C)C | 22.3 | 2.1 |
| isoprene | CC1=CCCC(C)(CCl)C1 | 23.9 | -44.4 |
| phenol | CC(C)(CCl)C1C=CC=CC1=O | 33.7 | -5.2 |
| methyl vinyl ether | C=C(CCl)CC(C)OC | 38.6 | -22.0 |
| methanethiol | CSC(C)(C)CCl | 42.0 | -24.1 |